Lowest calculated barriers found (gas phase, electronic energies; machine-learned potential, ±0.4 kcal/mol)

Reactions of NCC1(O)O[SiH2]1
* NCC(=O)[SiH2]O, reaction energy -30.1 kcal/mol, activation energy 20.2 kcal/mol
* O=C(O)C[NH2+][SiH2-], reaction energy 6.6 kcal/mol, activation energy 27.1 kcal/mol
* NC/C(O)=[O+]\[SiH2-], reaction energy 20.9 kcal/mol, activation energy 32.0 kcal/mol